Calculated reactions (gas phase, no zero-point energy; closed-shell steps only; from a machine-learned potential)

reactant: CC/C(=N/[NH2:2])[BH2:1]
product: CCC1=N[NH2+:2][BH2-:1]1
bonds: formed B1-N2
barrier: 5.1 ± 0.4 kcal/mol

reactant: B/[C:1](CC)=N\[NH2:2]
product: B[CH:1](CC)N=[NH:2]
bonds: broken N2-H3; formed C1-H3
barrier: 42.0 ± 0.4 kcal/mol

reactant: B/C([CH2:1]C)=[N:2]\N
product: B/C(=[CH:1]\C)[NH:2]N
bonds: broken C1-H3; formed N2-H3
barrier: 62.9 ± 0.4 kcal/mol

reactant: O=C([CH:2]=[CH2:1])[S:3][OH:4]
product: O=C1[CH:2]([CH3:1])[S:3]1=[O:4]
bonds: broken O4-H5; formed C1-H5, C2-S3
barrier: 46.0 ± 0.5 kcal/mol

reactant: O=C(S[OH:3])[CH:2]=[CH2:1]
product: O=C1S[O:3][CH2:1][CH2:2]1
bonds: broken O3-H4; formed C1-O3, C2-H4
barrier: 64.9 ± 0.4 kcal/mol

reactant: C=[CH:1]C(SO)=[O:2]
product: C=[C:1]=C(SO)[OH:2]
bonds: broken C1-H3; formed O2-H3
barrier: 76.4 ± 0.4 kcal/mol

reactant: C=C(N)C[C:1]#C[NH:2][OH:3]
product: C=C(N)C[C:1](=C=[NH:2])[OH:3]
bonds: broken N2-O3; formed C1-O3
barrier: 47.8 ± 2.1 kcal/mol

reactant: C=C(N)C[C:1]#CN[OH:2]
product: C=C(N)C[CH:1]=C=[NH+][O-:2]
bonds: broken O2-H3; formed C1-H3
barrier: 56.7 ± 0.6 kcal/mol

reactant: C=[C:1]([NH2:2])[CH2:3]C#[C:4]NO
product: C=[C:1]=[NH:2].ON[CH:4]=C=[CH2:3]
bonds: broken C1-C3, N2-H5; formed C4-H5
barrier: 63.9 ± 0.6 kcal/mol

reactant: C=C(N)[CH2:1]C#C[NH:2][OH:3]
product: C=C(N)[CH:1]=C=C=[NH:2].[OH2:3]
bonds: broken C1-H4, N2-O3; formed O3-H4
barrier: 64.2 ± 0.6 kcal/mol

reactant: C[C@H](N(C)N)[C@H:1](CN)[CH2:2][OH:3]
product: CC(N(C)N)[CH2:1]CN.[CH2:2]=[O:3]
bonds: broken C1-C2, O3-H4; formed C1-H4
barrier: 74.3 ± 0.7 kcal/mol

reactant: C[C@H:1]1[CH2:2][C@@H:3]1[S:4]C#[C:5]C(=O)F
product: C/[CH:1]=[CH:3]/[CH2:2][C:5](=C=[S:4])C(=O)F
bonds: broken C1-C2, C3-S4; formed C2-C5
barrier: 45.9 ± 0.7 kcal/mol

reactant: C[C@H:1]1C[C@@H:2]1[S:3]C#[C:4]C(=O)F
product: C[C:1]1=[CH:2]C1.O=C(F)[CH:4]=C=[S:3]
bonds: broken C1-H5, C2-S3; formed C4-H5
barrier: 50.6 ± 0.7 kcal/mol

reactant: C[C@H]1C[C@@H:1]1[S:2][C:3]#[C:4]C(=O)F
product: C[C@H]1C[C@@H:1]1[C:3]1=[C:4](C(=O)F)[S:2]1
bonds: broken C1-S2; formed C1-C3, S2-C4
barrier: 63.0 ± 0.8 kcal/mol

reactant: CC1OCC([OH:2])=[N:1]1
product: CC1OCC(=[O:2])[NH:1]1
bonds: broken O2-H3; formed N1-H3
barrier: 44.3 ± 0.5 kcal/mol

reactant: OC1=N[CH:2]([CH3:1])[O:3]C1
product: O/C(C[OH:3])=N/[CH:2]=[CH2:1]
bonds: broken C1-H4, C2-O3; formed O3-H4
barrier: 62.1 ± 0.5 kcal/mol

reactant: C[CH:1]1N=[C:2](O)[CH2:3][O:4]1
product: C/[CH:1]=N/[CH:2](O)[CH:3]=[O:4]
bonds: broken C1-O4, C3-H5; formed C2-H5
barrier: 66.4 ± 0.5 kcal/mol

reactant: CC1N=[C:1]([OH:2])[CH2:3]O1
product: CC(N=[C:1]=[O:2])O[CH3:3]
bonds: broken C1-C3, O2-H4; formed C3-H4
barrier: 84.0 ± 0.5 kcal/mol

reactant: C[C@H]1CO[NH:1][C@@:2]12C[NH:3]2
product: CC1CO[N:1]=[C:2]1C[NH2:3]
bonds: broken N1-H4, C2-N3; formed N3-H4
barrier: 46.9 ± 0.6 kcal/mol

reactant: C[C@H]1CON[C@:1]12N[CH2:2]2
product: CC1CON/[C:1]1=[NH+]/[CH2-:2]
bonds: broken C1-C2
barrier: 47.0 ± 0.6 kcal/mol

reactant: C[C@H]1CON[C@:1]12N[CH2:2]2
product: CC1CON/[C:1]1=[NH+]\[CH2-:2]
bonds: broken C1-C2
barrier: 50.2 ± 0.7 kcal/mol

reactant: C[C@@H:1]1CON[C@:2]12C[NH:3]2
product: C[C:1]1=[C:2](C[NH2:3])NOC1
bonds: broken C1-H4, C2-N3; formed N3-H4
barrier: 60.9 ± 0.6 kcal/mol

reactant: C[N:1]1[CH2:2][CH:3]=C=C[NH:4]1
product: C(C=[NH:4])#[CH:3].C[N:1]=[CH2:2]
bonds: broken N1-N4, C2-C3
barrier: 28.9 ± 0.5 kcal/mol

reactant: C1=C(/[CH:4]=C/[O:3][CH2:2][SH:1])C1
product: C1=C([CH2:4]C=[O:3])C1.[S:1]=[CH2:2]
bonds: broken S1-H5, C2-O3; formed C4-H5
barrier: 38.5 ± 0.6 kcal/mol

reactant: C1=C(/C=C/[O:3][CH2:2][SH:1])C1
product: C1=C(/C=C/[OH:3])C1.[S:1]=[CH2:2]
bonds: broken S1-H4, C2-O3; formed O3-H4
barrier: 47.2 ± 0.6 kcal/mol

reactant: C/[CH:1]=C1/C[CH:2](CN)[CH2:3][O:4]1
product: C[CH2:1]C(C[C:2](CN)=[CH2:3])=[O:4]
bonds: broken C2-H5, C3-O4; formed C1-H5
barrier: 66.6 ± 2.1 kcal/mol

reactant: C/C=C1/C[CH:1]([CH2:2][NH2:3])CO1
product: C/C=C1/C[C:1](=[CH2:2])CO1.[NH3:3]
bonds: broken C1-H4, C2-N3; formed N3-H4
barrier: 74.8 ± 0.6 kcal/mol

reactant: C/[CH:1]=[C:2]1/CC(CN)C[O:3]1
product: C[C:1]#[C:2]CC(CN)C[OH:3]
bonds: broken C1-H4, C2-O3; formed O3-H4
barrier: 102.3 ± 0.6 kcal/mol

reactant: C/C=C1/C[CH:1]([CH2:2][NH2:3])CO1
product: C/C=C1/C[CH2:1]CO1.[CH2:2]=[NH:3]
bonds: broken C1-C2, N3-H4; formed C1-H4
barrier: 107.8 ± 0.6 kcal/mol

reactant: C/C=[C:1]1/CC(CN)[CH2:2][O:3]1
product: C/C=[CH:1]/CC(CN)[CH:2]=[O:3]
bonds: broken C1-O3, C2-H4; formed C1-H4
barrier: 108.7 ± 0.6 kcal/mol

reactant: C/[CH:1]=[C:2]1/CC(C[NH2:3])CO1
product: C[CH2:1][NH:3]CC1CO[C:2]C1
bonds: broken C1-C2, N3-H4; formed C1-N3, C1-H4
barrier: 129.0 ± 0.7 kcal/mol

reactant: CN[CH:1](C(CF)=[NH:2])[C:3](C)(C)[OH:4]
product: CN/[CH:1]=C(/CF)[NH2:2].C[C:3](C)=[O:4]
bonds: broken C1-C3, O4-H5; formed N2-H5
barrier: 50.1 ± 0.8 kcal/mol

reactant: CN[CH:1](C(CF)=[NH:2])[C:3](C)(O)[CH3:4]
product: CN/[CH:1]=C(/CF)[NH2:2].C[C:3](O)=[CH2:4]
bonds: broken C1-C3, C4-H5; formed N2-H5
barrier: 61.2 ± 0.8 kcal/mol

reactant: CNC(C(C)(C)[OH:3])[C:1](CF)=[NH:2]
product: CN[C@H]1C(C)(C)[O:3][C@@:1]1(CF)[NH2:2]
bonds: broken O3-H4; formed C1-O3, N2-H4
barrier: 61.6 ± 0.8 kcal/mol

reactant: CC(C)(O)C([NH:1]C)[C:2](CF)=[NH:3]
product: CC(C)(O)[C@@H]1[N:1](C)[C@:2]1(CF)[NH2:3]
bonds: broken N1-H4; formed N1-C2, N3-H4
barrier: 65.2 ± 0.8 kcal/mol

reactant: CNC(C(=[NH:1])[CH2:2]F)C(C)(C)O
product: CNC(/C([NH2:1])=[CH:2]\F)C(C)(C)O
bonds: broken C2-H3; formed N1-H3
barrier: 69.3 ± 0.8 kcal/mol

reactant: C=N[S:1][C@@:2](C)([C@@H](F)S)[NH:3]C
product: C/[C:2](C(F)S)=[N:3]\C.C=N[SH:1]
bonds: broken S1-C2, N3-H4; formed S1-H4
barrier: 38.2 ± 0.7 kcal/mol

reactant: C[C@@:3]([C@@H](F)S)([S:2]N=[CH2:1])[NH:4]C
product: C/[C:3](C(F)S)=[N:4]\C.N([CH3:1])=[S:2]
bonds: broken S2-C3, N4-H5; formed C1-H5
barrier: 47.7 ± 0.7 kcal/mol

reactant: C=NS[C@](C)(NC)[C@@H:1]([F:2])[SH:3]
product: C=NSC(C)(NC)[CH:1]=[S:3].[FH:2]
bonds: broken C1-F2, S3-H4; formed F2-H4
barrier: 48.9 ± 0.7 kcal/mol

reactant: C=N[S:1][C@:2](C)(NC)[C@@H:3](F)[SH:4]
product: C=N[S:1][C@@H:3](F)[C@:2](C)(NC)[SH:4]
bonds: broken S1-C2, C3-S4; formed S1-C3, C2-S4
barrier: 52.9 ± 0.7 kcal/mol